[R]CC(N=O)P(C)C ([1,3] hydrogen shift): computed barriers for 5 substituents R (gas phase, no zero-point energy; closed-shell steps only; lowest routes found; ±3 kJ/mol)

R = chloromethyl: CP(C)C(CCCl)N=O → CP(C)/C(CCCl)=N\O

barrier, kJ/mol
CP(C)C(CC#N)N=O → CP(C)/C(CC#N)=N\O: 241
CC(N=O)P(C)C → C/C(=N/O)P(C)C: 242
CP(C)C(CC(F)F)N=O → CP(C)/C(CC(F)F)=N\O: 242
CP(C)C(CCCl)N=O → CP(C)/C(CCCl)=N\O: 243
CSCC(N=O)P(C)C → CSC/C(=N/O)P(C)C: 254